Loss of ethanol, calculated (electronic energies, gas phase; products apart; closed-shell steps only; from a machine-learned potential)

(barrier, reaction energy; eV)
C#CC(=O)/C=C/C(O)CCO | C#CC(=O)/C=C/C=O.CCO | 4.10 ± 0.02 | 0.69 ± 0.02
C=CCC(=O)/C=C\C(O)CCO | C=CCC(=O)/C=C\C=O.CCO | 4.11 ± 0.02 | 0.76 ± 0.02
O=C(O)C(=O)/C=C/C(O)CCO | CCO.O=C/C=C/C(=O)C(=O)O | 4.21 ± 0.02 | 0.72 ± 0.02
NC(=O)C(=O)/C=C/C(O)CCO | CCO.NC(=O)C(=O)/C=C/C=O | 4.01 ± 0.04 | 0.69 ± 0.04
C=N[C@@](S)(OCC)[C@@]1(N)CO1 | C=NC(=S)C1(N)CO1.CCO | 1.50 ± 0.03 | 0.51 ± 0.03
CCOC(C)CBr | C=CCBr.CCO | 3.04 ± 0.02 | 0.84 ± 0.02
CO[C@@H](C)C(O)(O)[C@@H](C)O | CCO.COC(C)C(=O)O | 4.01 ± 0.02 | 0.26 ± 0.02
CCOC(C)CBr | C/C=C\Br.CCO | 3.06 ± 0.02 | 0.81 ± 0.02
CCOC(C)CBr | C/C=C/Br.CCO | 3.17 ± 0.02 | 0.83 ± 0.02